Reactions found by calculation (gas phase, electronic energies; reactants and products apart)

C=C[C:1](CCC)([OH:2])[NH:3]C → C=C[C:1](CCC)=[O:2].C[NH2:3] (loss of methylamine): broken C1-N3, O2-H4; formed N3-H4; barrier 39 ± 1 kcal/mol   reaction energy 8 ± 1 kcal/mol

C=C[C:1](O)([CH2:2]CC)[NH:3]C → C=C/[C:1](O)=[CH:2]/CC.C[NH2:3] (loss of methylamine): broken C1-N3, C2-H4; formed N3-H4; barrier 72 ± 1 kcal/mol   reaction energy 17 ± 1 kcal/mol

C=C[C:1](NC)([OH:2])[CH2:3]CC → C=C[C:1](NC)=[O:2].CC[CH3:3] (fragmentation): broken C1-C3, O2-H4; formed C3-H4; barrier 74 ± 1 kcal/mol   reaction energy -6 ± 1 kcal/mol

CCCC(O)([CH:2]=[CH2:1])[NH:3]C → CCC[C@@]1(O)[C@H:2]([CH3:1])[N:3]1C (rearrangement): broken N3-H4; formed C1-H4, C2-N3; barrier 77 ± 1 kcal/mol   reaction energy 7 ± 1 kcal/mol

---

CC([C@@H](F)[C@H](C)[OH:3])=[C:1]=[O:2] → CC1=[C:1]([OH:2])[O:3][C@@H](C)[C@@H]1F (rearrangement): broken O3-H4; formed C1-O3, O2-H4; barrier 43 ± 1 kcal/mol   reaction energy -12 ± 1 kcal/mol

C[C@@H]([C@H](F)[C:1](C)=[C:2]=O)[OH:3] → C[C@H]1[C@H](F)[C@H:1](C)[C:2](=O)[O:3]1 (rearrangement): broken O3-H4; formed C1-H4, C2-O3; barrier 46 ± 1 kcal/mol   reaction energy -31 ± 1 kcal/mol

C[C:1]([C@@H](F)[C@H:3](C)O)=[C:2]=O → C[C@:1]1([CH:2]=O)[C@@H](F)[C@:3]1(C)O (rearrangement): broken C3-H4; formed C1-C3, C2-H4; barrier 51 ± 1 kcal/mol   reaction energy 11 ± 1 kcal/mol

CC(=[C:1]=O)[C@@H:2](F)[C@H:3](C)[OH:4] → C/C([CH:1]=O)=[CH:2]/F.C[CH:3]=[O:4] (loss of acetaldehyde): broken C2-C3, O4-H5; formed C1-H5; barrier 61 ± 1 kcal/mol   reaction energy 15 ± 1 kcal/mol

CC(=[C:1]=O)[C@@H:2](F)[C@H:3](C)[OH:4] → C/C([CH:1]=O)=[CH:2]\F.C[CH:3]=[O:4] (loss of acetaldehyde): broken C2-C3, O4-H5; formed C1-H5; barrier 61 ± 1 kcal/mol   reaction energy 13 ± 1 kcal/mol

CC(=C=O)[C@@H](F)[C@H:1]([CH3:2])[OH:3] → CC(=C=O)C(F)[CH:1]=[CH2:2].[OH2:3] (loss of water): broken C1-O3, C2-H4; formed O3-H4; barrier 74 ± 1 kcal/mol   reaction energy 17 ± 1 kcal/mol

---

N#C[CH:1]=[C:2]=CO.N/C(C#[N:3])=[CH:4]\Br → N#C[C@@H:1]1/[C:2](=C\O)[N:3]=C=C(N)[C@@H:4]1Br ([4+2] cycloaddition): formed C1-C4, C2-N3; barrier 29 ± 1 kcal/mol   reaction energy 0 ± 1 kcal/mol

N#C/[C:3](N)=[CH:4]/Br.N#C[CH:1]=C=[CH:2]O → N#C[C:1]#C[C@@H:2](O)[C@@:3](N)(C#N)[CH2:4]Br (addition): broken C1-H5; formed C2-C3, H5-C4; barrier 36 ± 1 kcal/mol   reaction energy -19 ± 1 kcal/mol

N#C/C(=C/Br)[NH2:3].OC=C=C[C:2]#[N:1] → N#C/C(=C/Br)[NH:3][C:2](C=C=CO)=[NH:1] (addition): broken N3-H4; formed N1-H4, C2-N3; barrier 58 ± 1 kcal/mol   reaction energy -9 ± 1 kcal/mol

---

N[CH2:4][CH2:3][C:2](CCl)(CBr)C(Cl)=[CH2:1] → ClC/[C:2](CBr)=C(/Cl)[CH3:1].N[CH:4]=[CH2:3] (fragmentation): broken C2-C3, C4-H5; formed C1-H5; barrier 54 ± 1 kcal/mol   reaction energy 15 ± 1 kcal/mol

ClCC(CBr)(CC[NH2:3])[C:2](Cl)=[CH2:1] → ClC[C@]1(CBr)CC[NH:3][C@:2]1(Cl)[CH3:1] (rearrangement): broken N3-H4; formed C1-H4, C2-N3; barrier 64 ± 1 kcal/mol   reaction energy -22 ± 1 kcal/mol

C=[C:1](Cl)[C:2](CCl)(CCN)[CH2:3][Br:4] → C=[C:1](Cl)[CH2:3][C:2](CCl)(CCN)[Br:4] (rearrangement): broken C1-C2, C3-Br4; formed C1-C3, C2-Br4; barrier 66 ± 1 kcal/mol   reaction energy -1 ± 1 kcal/mol

C=C(Cl)C(CCl)(CBr)[CH2:1][CH2:2][NH2:3] → C=C(Cl)C(CCl)(CBr)[CH:1]=[CH2:2].[NH3:3] (loss of ammonia): broken C1-H4, C2-N3; formed N3-H4; barrier 68 ± 1 kcal/mol   reaction energy 16 ± 1 kcal/mol

NC[CH2:5][C:2](CBr)(C(Cl)=[CH2:1])[CH2:3][Cl:4] → NC[CH2:5][CH2:3]/[C:2](CBr)=C(/Cl)[CH2:1][Cl:4] (rearrangement): broken C2-C5, C3-Cl4; formed C1-Cl4, C3-C5; barrier 76 ± 1 kcal/mol   reaction energy -2 ± 1 kcal/mol

C=C(Cl)C(CCl)(CBr)[CH2:1][CH2:2][NH2:3] → C=C(Cl)C(CCl)(CBr)[CH3:1].[CH2:2]=[NH:3] (fragmentation): broken C1-C2, N3-H4; formed C1-H4; barrier 89 ± 2 kcal/mol   reaction energy 20 ± 1 kcal/mol